Calculated reactions, lowest barriers found (gas phase, electronic energies; products in contact)

From C#CCC([O-])CC(=C)C(=C)C

| product | reaction energy (kJ/mol) | barrier (kJ/mol) | kind |
|---|---|---|---|
| C#CCC1CC(=C)[C-](C)CO1 | 36 ± 2 | 64 ± 2 | ring closure (ring of 6) |
| C#CCC(O)CC(=C)C(=C)[CH2-] | 42 ± 2 | 64 ± 2 | [1,6] hydrogen shift |
| C#CCC(O)CC(=[CH-])C(=C)C | 77 ± 2 | 78 ± 2 | [1,5] hydrogen shift |
| C#CCC1C/C(=C(/[CH2-])C)CO1 | 45 ± 2 | 82 ± 2 | ring closure (ring of 5) |
| C=C(C)C(=C)CC=O.[CH-]=C=C | 72 ± 2 | 84 ± 2 | dissociation |
| C#CCC1C/C(=C(\[CH2-])C)CO1 | 49 ± 2 | 90 ± 2 | ring closure (ring of 5) |
| [CH-]=C1CC(CC(=C)C(=C)C)O1 | 93 ± 2 | 99 ± 2 | ring closure (ring of 4) |
| C=C(C)C(=C)CC1C[C-]=CO1 | 29 ± 2 | 99 ± 2 | ring closure (ring of 5) |

---

From C=C(F)CC([O-])O

| product | reaction energy (kJ/mol) | barrier (kJ/mol) | kind |
|---|---|---|---|
| C=C([CH2-])F.O=CO | 64 ± 2 | 75 ± 2 | dissociation |
| OC1C[C-](F)CO1 | 104 ± 2 | 140 ± 2 | ring closure (ring of 5) |
| C=C(F)[CH-]C(O)O | 55 ± 2 | 153 ± 2 | [1,3] hydrogen shift |
| C=C(F)C[C-](O)O | 174 ± 2 | 285 ± 2 | [1,2] hydrogen shift |

---

From C=CCC([O-])S(C)(=O)=O

| product | reaction energy (kJ/mol) | barrier (kJ/mol) | kind |
|---|---|---|---|
| C=CCC(O)S(=C)(=O)[O-] | 51 ± 3 | 67 ± 3 | [1,4] hydrogen shift |
| C=C[CH-]C(O)S(C)(=O)=O | 83 ± 3 | 169 ± 3 | [1,3] hydrogen shift |
| C=CCC(O)=S(C)(=O)[O-] | 105 ± 3 | 242 ± 3 | [1,2] hydrogen shift |

---

From C=CCC([O-])c1ccc(C(F)(F)F)cc1

| product | reaction energy (kJ/mol) | barrier (kJ/mol) | kind |
|---|---|---|---|
| C=CCC(O)c1[c-]cc(C(F)(F)F)cc1 | 62 ± 4 | 73 ± 4 | [1,4] hydrogen shift |
| C=[C-]CC(O)c1ccc(C(F)(F)F)cc1 | 103 ± 4 | 108 ± 4 | [1,4] hydrogen shift |
| C=CC[C-](O)c1ccc(C(F)(F)F)cc1 | 33 ± 4 | 200 ± 5 | [1,2] hydrogen shift |
| C=C[O-].C=Cc1ccc(C(F)(F)F)cc1 | 7 ± 4 | 217 ± 4 |  |